Partners for c1coc(-c2ccco2)c1: lowest computed barriers found (electronic energies, gas phase; relative to separate molecules; ±0.8 kcal/mol)

| partner | products | barrier (kcal/mol) | reaction energy (kcal/mol) |
|---|---|---|---|
| phosphaethene | C1=C[C@@]2(c3ccco3)O[C@@H]1CP2 | 11.1 | -17.1 |
| dimethylborane | CB(C)C1C=C(c2ccco2)OC1 | 15.4 | -15.9 |
| methyl vinyl ether | CO[C@@H]1C[C@@H]2C=C[C@@]1(c1ccco1)O2 | 27.2 | -7.3 |
| formonitrile oxide | [O-][N+]1=C[C@@H]2C=C[C@@]1(c1ccco1)O2 | 28.6 | 4.7 |
| hydrogen cyanide | C1=C[C@@]2(c3ccco3)N=C[C@@H]1O2 | 33.2 | 17.8 |